Computed reactant, transition state and product (electronic energies, gas phase; machine-learned potential, ±0.02 eV)

C=C1NNCN1C → CC1=NNCN1C ([1,3] hydrogen shift)

Reactant (Å):
C 1.2 -1.4 -1.0
C 0.2 -0.6 -0.6
N -1.0 -0.3 -1.4
N -2.0 0.2 -0.6
C -1.1 1.0 0.3
N -0.0 0.1 0.6
C 1.2 0.6 1.2
H 1.2 -1.9 -2.0
H 2.1 -1.5 -0.4
H -1.3 -1.1 -2.0
H -2.3 -0.6 -0.0
H -1.7 1.2 1.3
H -0.8 1.9 -0.1
H 0.9 1.1 2.1
H 1.9 -0.2 1.4
H 1.7 1.3 0.6

Transition state (Å), 2.53 eV above it:
C 1.1 -1.4 -1.3
C 0.2 -0.5 -0.6
N -0.8 -0.3 -1.4
N -1.9 0.3 -0.7
C -1.2 1.0 0.3
N -0.0 0.2 0.5
C 1.1 0.6 1.4
H 0.8 -2.5 -1.0
H 2.1 -1.2 -1.2
H -0.3 -1.1 -2.2
H -2.5 -0.4 -0.3
H -1.8 1.2 1.2
H -0.8 2.0 -0.1
H 0.7 0.6 2.4
H 1.8 -0.2 1.4
H 1.5 1.5 1.1

Product (Å), at -0.64 eV:
C 1.0 -1.3 -1.2
C -0.1 -0.5 -0.8
N -1.1 -0.3 -1.5
N -2.0 0.5 -0.7
C -1.2 1.0 0.5
N -0.2 -0.0 0.5
C 1.0 0.4 1.2
H 1.2 -2.2 -0.5
H 2.0 -0.8 -1.2
H 0.8 -1.7 -2.2
H -2.8 -0.1 -0.4
H -1.9 1.0 1.4
H -0.8 2.0 0.3
H 0.8 0.6 2.3
H 1.8 -0.4 1.2
H 1.4 1.3 0.8

Bond lengths, start to saddle to product (Å; atoms in order): N3-H10 1.01, 1.23, 2.54; C1-H10 2.73, 1.67, 1.08


CC1=C(CO)CCNS1 → C=C(CO)C(C)=S.C=N (retro-[4+2] cycloaddition)

Reactant (Å):
C -1.3 1.7 -1.3
C -0.2 0.8 -0.7
C -0.3 -0.3 0.1
C -1.7 -0.8 0.5
O -1.9 -0.6 1.9
C 0.8 -1.0 0.6
C 2.2 -0.3 0.5
N 2.4 0.2 -0.8
S 1.4 1.4 -1.3
H -1.6 1.4 -2.3
H -2.2 1.6 -0.7
H -1.0 2.7 -1.3
H -2.5 -0.3 -0.1
H -1.7 -1.8 0.4
H -1.8 0.4 2.1
H 0.9 -2.0 0.1
H 0.6 -1.3 1.7
H 3.0 -1.0 0.8
H 2.2 0.5 1.2
H 2.4 -0.6 -1.5

Transition state (Å), 2.08 eV above it:
C -1.4 1.6 -1.2
C -0.2 0.6 -1.1
C -0.4 -0.6 -0.3
C -1.6 -0.7 0.6
O -1.4 0.1 1.8
C 0.6 -1.5 -0.1
C 2.0 -0.2 0.9
N 2.5 0.6 0.1
S 1.2 0.9 -1.8
H -2.2 1.2 -1.8
H -1.7 1.9 -0.3
H -1.0 2.4 -1.8
H -2.5 -0.4 0.1
H -1.8 -1.7 0.9
H -1.4 1.0 1.6
H 1.4 -1.6 -0.9
H 0.5 -2.3 0.6
H 2.5 -1.1 1.3
H 1.3 0.2 1.6
H 3.3 0.2 -0.4

Product (Å), at +0.92 eV:
C -1.3 1.5 -1.8
C -0.2 0.6 -1.5
C -0.5 -0.6 -0.7
C -1.5 -0.4 0.5
O -1.2 0.8 1.2
C -0.0 -1.8 -0.9
C 2.5 -0.1 2.4
N 1.6 0.2 1.5
S 1.3 0.8 -2.0
H -2.2 0.9 -2.2
H -1.6 2.0 -0.9
H -1.0 2.2 -2.6
H -2.5 -0.1 0.1
H -1.6 -1.3 1.1
H -0.2 0.6 1.5
H 0.7 -2.0 -1.7
H -0.3 -2.6 -0.2
H 3.6 -0.3 2.1
H 2.3 -0.0 3.4
H 2.0 0.2 0.6

Bond lengths, start to saddle to product (Å; atoms in order): C6-C7 1.52, 2.13, 4.49; N8-S9 1.69, 2.26, 3.64